Computed barriers for different R in [R]CO with phosphine (gas phase, electronic energies; reactants and products apart; closed-shell steps only; lowest routes found)

R = cyano: N#CCO.P → N#CCOP.[H][H]

| R | barrier (kcal/mol) | reaction energy (kcal/mol) |
|---|---|---|
| carbamoyl | 68.2 ± 0.4 | +6.5 ± 0.4 |
| ethyl | 66.2 ± 0.3 | +4.6 ± 0.3 |
| H | 64.9 ± 0.2 | +5.2 ± 0.2 |
| cyclopropyl | 66.4 ± 0.4 | +5.6 ± 0.4 |
| ethynyl | 67.8 ± 0.4 | +6.8 ± 0.3 |
| dimethylamino | 65.7 ± 0.4 | +4.5 ± 0.4 |
| 2-hydroxyethyl | 69.0 ± 0.4 | +5.4 ± 0.4 |
| trifluoromethoxy | 71.8 ± 0.6 | +9.7 ± 0.6 |
| 2-oxopropyl | 68.4 ± 0.5 | +7.7 ± 0.5 |
| cyano | 69.1 ± 0.4 | +8.8 ± 0.3 |
| aminomethyl | 68.5 ± 0.3 | +6.9 ± 0.3 |
| tert-butyl | 66.8 ± 0.5 | +4.4 ± 0.5 |
| vinyl | 67.6 ± 0.3 | +5.7 ± 0.3 |
| acetyl | 71.0 ± 0.4 | +9.2 ± 0.4 |
| isopropyl | 64.4 ± 0.4 | +4.8 ± 0.4 |
| methoxymethyl | 70.3 ± 0.4 | +7.7 ± 0.4 |
| methoxy | 69.0 ± 0.3 | +7.8 ± 0.4 |